Lowest calculated barriers found (electronic energies, gas phase; reactants and products apart; closed-shell steps only; from a machine-learned potential)

C/C=N/C=N.C=C=C1C=CN1
→ C=C=C1N=C[C@H]1[C@H](C)NC=N: ΔE = -139 ± 3 kJ/mol; activation energy 107 ± 3 kJ/mol
→ C=C1C2=C[C@H](N2)[C@@H](C)N1C=N: ΔE = -37 ± 3 kJ/mol; activation energy 114 ± 3 kJ/mol

CC(F)C(=O)N=C=O
→ CC1O/C1=N/C(=O)F: ΔE = +135 ± 2 kJ/mol; activation energy 216 ± 2 kJ/mol
→ C=CC(=O)N=C=O.F: ΔE = +50 ± 2 kJ/mol; activation energy 274 ± 2 kJ/mol
→ CC1(F)O/C1=N/C=O: ΔE = +183 ± 2 kJ/mol; activation energy 290 ± 3 kJ/mol
→ C=CF.O=C=NC=O: ΔE = +130 ± 2 kJ/mol; activation energy 295 ± 2 kJ/mol
→ CC(F)=C=O.N=C=O: ΔE = +178 ± 2 kJ/mol; activation energy 307 ± 2 kJ/mol
→ CC(F)=C=O.N#CO: ΔE = +281 ± 2 kJ/mol; activation energy 315 ± 2 kJ/mol
→ C/C(F)=C(\O)N=C=O: ΔE = +73 ± 2 kJ/mol; activation energy 324 ± 2 kJ/mol
→ O=C1N=C(O)CC1F: ΔE = +9 ± 2 kJ/mol; activation energy 354 ± 2 kJ/mol

CC([O-])=C=[N+]=O
→ [C-]#[N+]OC(C)=O: ΔE = +35 ± 2 kJ/mol; activation energy 219 ± 2 kJ/mol
→ C=C=O.[C-]#[N+]O: ΔE = +177 ± 2 kJ/mol; activation energy 222 ± 2 kJ/mol
→ C=C(O)C#[N+][O-]: ΔE = +45 ± 2 kJ/mol; activation energy 293 ± 2 kJ/mol
→ C/C(C#N)=[O+]/[O-]: ΔE = +194 ± 2 kJ/mol; activation energy 318 ± 2 kJ/mol
→ CON=C=C=O: ΔE = +115 ± 2 kJ/mol; activation energy 333 ± 2 kJ/mol

C=C(BC)C1=CONC(=S)C1
→ C=C(BC)C1(C=O)CC(=N)S1: ΔE = -124 ± 3 kJ/mol; activation energy 116 ± 9 kJ/mol
→ C[BH-]1C(C)=C(C=O)CC2=N[S+]12: ΔE = -62 ± 3 kJ/mol; activation energy 330 ± 4 kJ/mol

CS(=O)c1cc([SiH3])n[nH]1
→ [CH2-][S+](O)c1cc([SiH3])n[nH]1: ΔE = +113 ± 3 kJ/mol; activation energy 216 ± 3 kJ/mol
→ CS(=O)C1C=C([SiH3])N=N1: ΔE = +108 ± 3 kJ/mol; activation energy 242 ± 3 kJ/mol
→ C[S+](O[SiH3])c1c[c-]n[nH]1: ΔE = +283 ± 3 kJ/mol; activation energy 408 ± 3 kJ/mol

C=CC([SiH3])C#N
→ C=CC=C=N[SiH3]: ΔE = +31 ± 2 kJ/mol; activation energy 213 ± 2 kJ/mol
→ C=CC1([SiH3])C=N1: ΔE = +184 ± 2 kJ/mol; activation energy 315 ± 9 kJ/mol
→ C#C.N=C=C[SiH3]: ΔE = +243 ± 2 kJ/mol; activation energy 334 ± 2 kJ/mol
→ N=C1C=CC1[SiH3]: ΔE = +97 ± 2 kJ/mol; activation energy 444 ± 2 kJ/mol

CC(C/C(S)=C/N)/C(N)=C/Br
→ C[C@H]1CC(=S)[C@H](N)[C@]1(N)CBr: ΔE = -46 ± 3 kJ/mol; activation energy 117 ± 3 kJ/mol

NCC(CO)NN
→ N.N=C(CN)CO: ΔE = -76 ± 2 kJ/mol; activation energy 290 ± 2 kJ/mol
→ C=C(CO)NN.N: ΔE = +32 ± 2 kJ/mol; activation energy 294 ± 2 kJ/mol
→ C=C(CN)NN.O: ΔE = +26 ± 2 kJ/mol; activation energy 311 ± 2 kJ/mol
→ C=O.NCCNN: ΔE = +85 ± 2 kJ/mol; activation energy 373 ± 2 kJ/mol
→ CN.N/N=C/CO: ΔE = +54 ± 2 kJ/mol; activation energy 385 ± 2 kJ/mol
→ C=N.NNCCO: ΔE = +92 ± 2 kJ/mol; activation energy 456 ± 2 kJ/mol